Isomers, calculated energies in kcal/mol (electronic energies, gas phase; best shapes found; ±0.6 kcal/mol)

CC/C=C(\O)CC(N)=O < CC[C@@H]1O[C@@H](N)CC1=O < CCC(O)C(=O)CC=N
0.0, 9.7, 19.7

CN[C@H](C[C@@H](C)O)SC < CN[C@@H](CSC)[C@@H](C)O < C[NH2+]C(CSC)[C-](C)O
0.0, 0.3, 63.9

FC(=C=CBr)/C=C/[SiH3] < F[C@@]1(C#CBr)C[C@H]1[SiH3] < FC(Br)=C=C1CC1[SiH3] < FC(=C=CBr)CC=[SiH2]
0.0, 15.2, 20.4, 22.2

CC1=CN=CCC1C < CC1=CN2C[C@@H]2[C@@H]1C < C=C/N=C\C(C)=C\C
0.0, 20.6, 23.1

C=N[C@@H]1C=NO[C@H]1C < C=CC(/C=N\O)N=C < C=CO/N=C\C=N\C < C=N/C(=C/N=O)CC < C=N/C(=C/C)CN=O < C=N[C@@H]1[C]NO[C@H]1C
0.0, 14.4, 15.9, 18.8, 25.2, 34.2

C=CC(C)(O)C(=O)F < C=CC(O)(F)C(C)=O < C/C(O)=C/C=C(\O)F < C/C(O)=C\C=C(/O)F < C[C@@]1(O)C=C[C@@]1(O)F
0.0, 5.4, 11.4, 14.2, 22.7